Computed reactions, easiest found (gas phase, no zero-point energy; products apart; closed-shell steps only; ±1.5 kJ/mol)

reaction, barrier, reaction energy (kJ/mol)
CCC#CC(C)CC>>C=C.CC=C=CCC  258  119
CCC#CC(C)CC>>CCC(C)C=C1CC1  448  38